Calculated barriers (gas phase, no zero-point energy; closed-shell steps only; ±3 kJ/mol)

From O=C(CN[N+](=O)[O-])NCBr
1. O=C(C/N=[N+](\[O-])O)NCBr; barrier 164 kJ/mol  ([1,3] hydrogen shift)
2. N=CC(=O)NCBr.O=NO; barrier 200 kJ/mol
3. C=N.O=NOC(=O)NCBr; barrier 294 kJ/mol
4. N=[N+]([O-])OCC(=O)NCBr; barrier 298 kJ/mol  ([1,3] shift of a group)
5. C=N.O=C=NCBr.O=NO; barrier 322 kJ/mol

---

From CSCC(=O)NCN(C)C
1. CSC/C([O-])=N/C[NH+](C)C; barrier 178 kJ/mol  ([1,3] hydrogen shift)
2. C=C(O)NCN(C)C.C=S; barrier 235 kJ/mol
3. CN(C)CN=C=O.CSC; barrier 362 kJ/mol

---

From COC1C[NH2+]C1=O
1. [NH3+]CC1OCC1=O; barrier 219 kJ/mol
2. COC1C[NH+]=C1O; barrier 251 kJ/mol  ([1,3] hydrogen shift)
3. C=O.OC1=CC[NH2+]1; barrier 259 kJ/mol  (loss of formaldehyde)
4. CO.[NH2+]=CC=C=O; barrier 280 kJ/mol  (loss of methanol)
5. C/[O+]=C1/CNC1=O.[H][H]; barrier 316 kJ/mol  (loss of hydrogen)

---

From O=C(Cc1ccccc1)NCF
1. C=NC(=O)Cc1ccccc1.F; barrier 232 kJ/mol  (loss of hydrogen fluoride)
2. C=C1C=CC=CC1.O=C=NCF; barrier 311 kJ/mol
3. O=C1CC2(C=CC=CC2)N1CF; barrier 325 kJ/mol
4. Cc1ccccc1.O=C=NCF; barrier 369 kJ/mol
5. O=C1CC2=CC=CCC2N1CF; barrier 378 kJ/mol